[1,3] hydrogen shift, calculated (electronic energies, gas phase; closed-shell steps only)

(barrier, reaction energy; kcal/mol)
CC(=O)ONC(=O)NS | CC(=O)ON/C(O)=N\S | 45.3 ± 0.6 | 14.4 ± 0.6
O=C(NO)NC(F)(F)F | O/N=C(/O)NC(F)(F)F | 46.0 ± 0.7 | 7.4 ± 0.6
NNC(=O)NC(F)F | NN/C(O)=N\C(F)F | 46.6 ± 0.6 | 14.5 ± 0.6
O=C(NCCO)Nc1ccc(F)cc1 | [O-]/C(=N\c1ccc(F)cc1)[NH2+]CCO | 47.3 ± 1.0 | 27.3 ± 1.0
N#Cc1ccc(NC(=O)NF)cc1 | N#Cc1ccc(/N=C(/O)NF)cc1 | 47.9 ± 0.9 | 12.7 ± 0.9
CS(=O)CB(O)O | C[S+](O)C=[B-](O)O | 50.0 ± 0.5 | 23.8 ± 0.5
COC(=O)NC(=O)NOC(C)=O | COC(=O)N/C(O)=N\OC(C)=O | 50.3 ± 0.8 | 15.7 ± 0.8
CS(=O)Cc1ccccc1 | [CH2-][S+](O)Cc1ccccc1 | 50.8 ± 0.7 | 29.2 ± 0.7
NC(=O)NO | [NH3+]/C([O-])=N/O | 51.5 ± 0.3 | 32.1 ± 0.3
CCC1O[SiH2]CC1=O | CCC1=C(O)C[SiH2]O1 | 74.7 ± 0.6 | 10.2 ± 0.6